Calculated reactions (gas phase, no zero-point energy; relative to separate molecules)

C/[CH:3]=C(/S)[OH:4].SB1SC1=[C:2]=[CH2:1]>>C[CH:3](C(S)=[O:4])/[C:2](=C1\SB1S)[CH3:1]
broken O4–H5; formed C1–H5, C2–C3
Ea = 18.6 ± 0.8 kcal/mol

C/[CH:3]=[C:4](\O)S.C=[C:1]=C1B(S)[S:2]1>>C=[C:1]1C2=[B-](S)[S+:2]2[CH:3](C)[C:4]1(O)S
formed C1–C4, S2–C3
Ea = 23.7 ± 0.8 kcal/mol

C=[C:1]=[C:2]1SB1S.O/[C:4](S)=C\[CH3:3]>>C=[CH:1][C@:2]1([C@:4](O)(S)C=[CH2:3])SB1S
broken C3–H5; formed C1–H5, C2–C4
Ea = 28.3 ± 0.8 kcal/mol

CCS[CH:1](C)C[BH:2]C(C)C>>CC/[S+]=[C:1](/C)C[BH2-:2]C(C)C
broken C1–H3; formed B2–H3
Ea = 28.7 ± 0.7 kcal/mol

CC[S:1][CH:2](C)[CH2:3]BC(C)C>>CC(C)B/[CH:3]=[CH:2]\C.CC[SH:1]
broken S1–C2, C3–H4; formed S1–H4
Ea = 60.5 ± 0.7 kcal/mol

CC[S:1][CH:2](CBC(C)C)[CH3:3]>>CC(C)BC[CH:2]=[CH2:3].CC[SH:1]
broken S1–C2, C3–H4; formed S1–H4
Ea = 71.8 ± 0.7 kcal/mol

CC(C)BCC(C)[S:3][CH2:2][CH3:1]>>CC(C)BCC(C)[SH:3].[CH2:1]=[CH2:2]
broken C1–H4, C2–S3; formed S3–H4
Ea = 79.3 ± 2.1 kcal/mol

CCSC(C)CB[CH:1]([CH3:2])[CH3:3]>>CCSC(C)CB[CH:1]=[CH2:3].[CH4:2]
broken C1–C2, C3–H4; formed C2–H4
Ea = 84.2 ± 2.1 kcal/mol

CO[C:1]1([CH3:2])N=C(O)[BH:3]1>>CO[C:1]1=[N+]=C(O)[BH2-:3][CH2:2]1
broken C1–B3, C2–H4; formed C2–B3, B3–H4
Ea = 38.8 ± 0.6 kcal/mol

C[C:3]1([O:2][CH3:1])[BH:4][C:5](O)=[N:6]1>>C[C:3]1=[N+:6]2[BH-:4]1[CH:5]2O.[CH2:1]=[O:2]
broken C1–H7, O2–C3; formed B4–N6, C5–H7
Ea = 44.6 ± 0.6 kcal/mol

COC1(C)BC([OH:1])=[N:2]1>>COC1(C)BC(=[O:1])[NH:2]1
broken O1–H3; formed N2–H3
Ea = 49.1 ± 0.6 kcal/mol

COC1(C)[BH:1]C([OH:2])=[N:3]1>>COC1(C)[BH-:1]2C(=[O:2])[NH+:3]12
broken O2–H4; formed B1–N3, N3–H4
Ea = 50.3 ± 0.6 kcal/mol

C=[C:2]1/C(=C(\C)C(C)=[CH2:1])[CH:3]1N>>C=[C:2]=C1C(C)=C(C)[CH2:1][CH:3]1N
broken C2–C3; formed C1–C3
Ea = 33.5 ± 0.7 kcal/mol